Easiest reactions found, calculated (gas phase, electronic energies; reactants and products apart; closed-shell steps only; machine-learned potential)

C[BH-](C)[O+](C)CCO

| product | barrier (kJ/mol) | reaction energy (kJ/mol) |
|---|---|---|
| C.CB(C)OCCO | 252 ± 3 | -185 ± 2 |

CO/C=C(\SC)C(C)N

| product | barrier (kJ/mol) | reaction energy (kJ/mol) |
|---|---|---|
| C=C/C(=C/OC)SC.N | 302 ± 3 | +60 ± 3 |
| CC=N.CO/C=[C-]\[SH+]C | 324 ± 3 | +333 ± 3 |
| COC[C@]1(SC)N[C@@H]1C | 325 ± 3 | +49 ± 3 |
| CC.CC(N)C(=S)C=O | 457 ± 3 | -1 ± 3 |

C/C=C/N.CC(=S)OCO

| product | barrier (kJ/mol) | reaction energy (kJ/mol) |
|---|---|---|
| C=C(OCO)SC(N)CC | 134 ± 3 | -7 ± 3 |
| C=C[C@H](N)S[C@@H](C)OCO | 150 ± 3 | +3 ± 3 |
| C=O.CCC(N)SC(C)=O | 169 ± 3 | -41 ± 3 |
| C=C(OCO)SC(C)CN | 176 ± 3 | +5 ± 3 |
| CC(=S)[C@H](N)[C@@H](C)OCO | 214 ± 3 | -35 ± 3 |
| CC(=S)OCOC(C)CN | 241 ± 3 | -45 ± 3 |

CO[C@H]1C[C@@H](F)N1

| product | barrier (kJ/mol) | reaction energy (kJ/mol) |
|---|---|---|
| COC1CC=N1.F | 208 ± 2 | +73 ± 2 |
| COC1C=CN1.F | 229 ± 2 | +118 ± 2 |
| C=COC.N=CF | 243 ± 2 | +54 ± 2 |
| CNC(F)CC=O | 366 ± 2 | -73 ± 2 |

C[C@H]1CON2C[C@]12C

| product | barrier (kJ/mol) | reaction energy (kJ/mol) |
|---|---|---|
| C=N/C(C)=C/C.C=O | 188 ± 2 | -44 ± 2 |
| C[C@@H](CO)[C@@]1(C)C=N1 | 267 ± 2 | -56 ± 2 |
| C=C1CNOCC1C | 293 ± 2 | -36 ± 2 |

[SiH3]/C(CP)=C(/S)Cl

| product | barrier (kJ/mol) | reaction energy (kJ/mol) |
|---|---|---|
| C=C([SiH3])C(=S)Cl.P | 188 ± 2 | +74 ± 2 |
| [SiH3][C@]1([C@H](S)Cl)CP1 | 193 ± 2 | -16 ± 2 |
| Cl.[SiH3]C(=C=S)CP | 197 ± 2 | +50 ± 2 |
| [SiH3]C(CP)C(=S)Cl | 210 ± 2 | -16 ± 2 |
| C=C([SiH3])C(P)(S)Cl | 227 ± 9 | +21 ± 2 |
| [SiH3][C@]1([C@@H](S)Cl)CP1 | 240 ± 2 | -18 ± 2 |